Calculated reaction path (gas phase, no zero-point energy; ±2 kJ/mol)

C=CC(C)OCCF → C/C=C/C.O=CCF

Reactant (Å):
C -2.262 -1.130 -0.559
C -1.102 -0.674 -1.026
C 0.213 -0.857 -0.328
C 1.219 -1.559 -1.212
O 0.786 0.402 0.015
C 0.079 1.075 1.032
C 0.828 2.357 1.296
F 0.155 3.067 2.279
H -3.187 -0.990 -1.101
H -2.314 -1.661 0.382
H -1.061 -0.136 -1.967
H 0.049 -1.435 0.592
H 2.164 -1.681 -0.686
H 1.397 -0.968 -2.110
H 0.845 -2.538 -1.507
H 0.041 0.468 1.944
H -0.948 1.296 0.728
H 0.872 2.971 0.399
H 1.836 2.154 1.650

Transition state (Å), 190 kJ/mol above it:
C -1.838 -0.195 0.008
C -0.917 -0.592 -0.965
C 0.154 -1.360 -0.543
C 1.302 -1.717 -1.423
O 1.038 -0.023 0.573
C 0.250 0.741 1.263
C 0.348 2.216 0.947
F -0.694 2.902 1.555
H -2.611 0.523 -0.233
H -2.099 -0.902 0.788
H -0.816 -0.013 -1.875
H -0.010 -2.007 0.310
H 2.221 -1.734 -0.841
H 1.413 -0.997 -2.230
H 1.153 -2.707 -1.854
H 0.110 0.501 2.324
H -0.964 0.528 0.833
H 0.285 2.360 -0.132
H 1.282 2.635 1.318

Product (Å), at 10 kJ/mol:
C -2.310 -0.065 0.446
C -1.227 -0.212 -0.574
C -0.335 -1.203 -0.596
C 0.768 -1.332 -1.594
O 2.239 -0.266 1.452
C 1.302 0.490 1.440
C 1.297 1.738 0.592
F 0.109 2.418 0.765
H -3.296 -0.063 -0.021
H -2.278 -0.880 1.168
H -1.168 0.558 -1.337
H -0.390 -1.970 0.171
H 1.741 -1.301 -1.099
H 0.728 -0.531 -2.332
H 0.712 -2.284 -2.124
H 0.400 0.332 2.054
H -2.208 0.879 0.985
H 1.404 1.468 -0.458
H 2.120 2.386 0.891

Bond lengths, start to saddle to product (Å; atoms in order): C3–O5 1.43, 1.95, 3.42; C6–H17 1.09, 1.31, 3.56; C1–H17 3.05, 1.40, 1.09